Computed reactions and their energies (gas phase, electronic energies; products apart; from a machine-learned potential)

reaction, reaction energy (kcal/mol)
C=CN(CN)C(F)(Cl)CO>>C=CN(CN)/C(F)=C\O.Cl,17.8 ± 0.7
C=CN(CN)C(F)(Cl)CO>>C/C=N/C(F)(Cl)CO.C=N,15.6 ± 0.7
C=CN(CN)C(F)(Cl)CO>>C=CNC(F)(Cl)CO.C=N,21.4 ± 0.7
C=CN(CN)C(F)(Cl)CO>>C=CN([C]F)CN.C=O.Cl,62.9 ± 0.7
C=CN(CN)C(F)(Cl)CO>>C/C=N\C(F)(Cl)CO.C=N,18.7 ± 0.7
C=CN(CN)C(F)(Cl)CO>>NCN1[C@@H](O)CC[C@]1(F)Cl,-26.8 ± 0.7
CNCC(C)NCO>>C=O.CNCC(C)N,16.7 ± 0.6
CNCC(C)NCO>>O.[CH]NC(C)CNC,45.1 ± 0.6
CNCC(C)NCO>>C=NC(C)CNC.O,9.7 ± 0.6
CNCC(C)NCO>>CN[CH-]C(C)[NH2+]CO,71.9 ± 0.6
CNCC(C)NCO>>C=N.CNCC(C)O,16.9 ± 0.6
CNCC(C)NCO>>CCC(NC)NCO,-2.1 ± 0.6
O=C=C(CF)C1=C[SiH]1O>>O=C1C(CF)=C=C[SiH]1O,11.6 ± 0.7
O=C=C(CF)C1=C[SiH]1O>>C=C1[C]OC=C1[SiH](O)F,-31.3 ± 0.6
O=C=C(CF)C1=C[SiH]1O>>C=C([SiH]=O)C(=C=O)CF,1.0 ± 0.6
O=C=C(CF)C1=C[SiH]1O>>O=C/C(CF)=C1C=[Si]/1O,35.6 ± 0.7
O=C=C(CF)C1=C[SiH]1O>>O=CC(=C=C[Si-]=[OH+])CF,6.1 ± 0.6
C=C[C@@](N)(CC)[C@H](S)SC>>C/C=C(\N)CC.CSC=S,5.6 ± 0.7
C=C[C@@](N)(CC)[C@H](S)SC>>C=CC(N)(C=S)CC.CS,19.3 ± 0.7
C=C[C@@](N)(CC)[C@H](S)SC>>C=CC(N)CC.CSC=S,12.7 ± 0.7
C=C[C@@](N)(CC)[C@H](S)SC>>C=C.CCC(=N)C(S)SC,16.6 ± 0.7
CC(=S)OC1(C)ON1Br>>CC(=O)SN(Br)C(C)=O,-56.1 ± 0.6
CC(=S)OC1(C)ON1Br>>CC(=O)SO/C(C)=N/Br,-41.6 ± 0.6
CC(=S)OC1(C)ON1Br>>CC(=S)OC(C)(Br)N=O,-10.4 ± 0.6
CC(=S)OC1(C)ON1Br>>C=C1ON1Br.CC(=O)S,26.4 ± 0.6
C[C@@H]1CS[C@@](C)(Cl)C1>>C=C1CC(C)CS1.Cl,17.9 ± 0.6
C[C@@H]1CS[C@@](C)(Cl)C1>>CC1=CC(C)CS1.Cl,16.2 ± 0.6
C[C@@H]1CS[C@@](C)(Cl)C1>>C=C(Cl)CC(C)CS,22.2 ± 0.6
C[C@@H]1CS[C@@](C)(Cl)C1>>C/C(Cl)=C\C(C)CS,19.9 ± 0.6
N#C[C@@]1(CCl)C[C@H]1P>>N=C=C(CCl)CC=P,18.7 ± 0.6
N#C[C@@]1(CCl)C[C@H]1P>>ClC[C@@]12[C]NP[C@@H]1C2,23.5 ± 0.6
N#C[C@@]1(CCl)C[C@H]1P>>N=C1P[C@@H]2C[C@]12CCl,11.5 ± 0.6
N#C[C@@]1(CCl)C[C@H]1P>>PC1CN=C=C1CCl,62.6 ± 2.1
C=CC(=C=CO)CC>>CCC1=CC/C1=C\O,-5.5 ± 0.3
C=CC(=C=CO)CC>>CCC1=CC/C1=C/O,-5.1 ± 0.3
C=CC(=C=CO)CC>>CCC1=C(C=O)C1C,7.3 ± 0.3
C=CC(=C=CO)CC>>C=C/C(=C\C=O)CC,-23.0 ± 0.3
C=CC(=C=CO)CC>>C/C=C(\C#CO)CC,6.2 ± 0.3
C=CC(=C=CO)CC>>C=C/C(=C\[C]O)CC,27.9 ± 0.3
C=CC(=C=CO)CC>>C=C.C=CC#CCO,31.3 ± 0.3
C=CC(=C=CO)CC>>C#C/C(=C\CO)CC,2.8 ± 0.3